Isomers by computed energy, kcal/mol (gas phase, electronic energies; best shapes found; from a machine-learned potential)

| isomer | energy |
|---|---|
| C=c1oc(=O)/c(=C/O)o1 | 0.0 |
| C=C1OC=C(C(=O)O)O1 | 1.0 ± 0.4 |
| C#CO/C(=C\O)C(=O)O | 39.6 ± 0.4 |

| isomer | energy |
|---|---|
| C[C@H]1C(=O)[Si@H](C)SC1=C=CCl | 0.0 |
| C[C@H]1C(=O)[Si@@H](C)SC1=C=CCl | 0.8 ± 0.8 |
| C[C@H]1C(=O)[Si@@H](C)C(Cl)=C=C1S | 25.2 ± 0.8 |
| C[C@H]1C(=O)[Si@H](C)C(Cl)=C=C1S | 25.3 ± 0.8 |
| CC1C(=O)[SiH2]CC(Cl)=C=C1S | 28.3 ± 0.8 |
| C[C@H]1C(=O)[Si@@H](C)[C@H](Cl)C2=C1S2 | 33.3 ± 0.8 |
| C[SiH2]C(=O)C(C)C(=S)C#CCl | 45.1 ± 0.8 |
| C/C=C(\OC(Cl)=C=C=S)[SiH2]C | 45.2 ± 0.8 |
| C[SiH2]C1(O)SC(C#CCl)=C1C | 46.8 ± 0.8 |
| C[SiH2][C@]12OC(Cl)=C=C(S1)[C@H]2C | 78.5 ± 0.8 |